Easiest reactions found, calculated (gas phase, no zero-point energy; products apart; ±1.8 kJ/mol)

Reactant: [BH3-]/[NH+]=C/CCO
Product: BNCCCO
Reaction energy: -118 kJ/mol
Barrier: 113 kJ/mol

Reactant: [BH3-]/[NH+]=C/CCO
Product: C=O.[BH3-][NH2+]C=C
Reaction energy: 115 kJ/mol
Barrier: 201 kJ/mol

Reactant: [BH3-]/[NH+]=C/CCO
Product: [BH3-]/[NH+]=C/CC=O.[H][H]
Reaction energy: 118 kJ/mol
Barrier: 397 kJ/mol

Reactant: [BH3-]/[NH+]=C/CCO
Product: C=O.[BH3-]/[NH+]=C/C
Reaction energy: 76 kJ/mol
Barrier: 399 kJ/mol

Reactant: [BH3-]/[NH+]=C/CCO
Product: [BH3-]/[NH+]=C/C(C)O
Reaction energy: -13 kJ/mol
Barrier: 446 kJ/mol